Computed reactions, easiest found (gas phase, no zero-point energy; relative to separate molecules; closed-shell steps only)

reaction, barrier, reaction energy (kJ/mol)
C[C@H]1C[C@@H]2NC[C@H]1O2>>C[C@H]1CC=NC[C@H]1O  248 ± 2  1 ± 2
C[C@H]1C[C@@H]2NC[C@H]1O2>>C[C@@H]1C=CN[C@H](O)C1  333 ± 3  -14 ± 2
C[C@H]1C[C@@H]2NC[C@H]1O2>>C[C@H]1C=CNC[C@H]1O  353 ± 2  1 ± 2
C[C@H]1C[C@@H]2NC[C@H]1O2>>CC(C)C1CN=CO1  375 ± 2  -12 ± 2
C=CC(=C)C.OCCCCl>>CC(C)=CCC(CO)CCl  230 ± 9  -89 ± 3
C=CC(=C)C.OCCCCl>>C=CC(C)COCCCCl  249 ± 3  -46 ± 3